Computed reactions and their energies (electronic energies, gas phase; reactants and products apart; closed-shell steps only; from a machine-learned potential)

C=C(O)/C(=C/Cl)CN

| product | reaction energy (kJ/mol) |
|---|---|
| NCC1=C(O)CC1Cl | +15 ± 2 |
| NCC1(CCl)CC1=O | +71 ± 2 |

---

N#C[C@@]1(Cl)SC[C@@H]2C[C@@H]21

| product | reaction energy (kJ/mol) |
|---|---|
| N#C[C-]1C2CC2C[S+]1Cl | +86 ± 3 |
| N=C=C(Cl)[C@H]1C[C@H]1C=S | +159 ± 3 |
| Cl[C@]12[C]N[C@H](S1)[C@@H]1C[C@@H]12 | +195 ± 3 |

---

CC/C(C)=C(\SC)C(N)F

| product | reaction energy (kJ/mol) |
|---|---|
| CC/C(C)=C(/C=N)SC.F | +51 ± 3 |

---

CNC(C)(C=C(N)N)CO

| product | reaction energy (kJ/mol) |
|---|---|
| C=O.CN/C(C)=C\C(N)N | +106 ± 3 |
| C=O.CNC(C)C=C(N)N | +95 ± 3 |

---

C/C(N)=C1\BC1.FO[C@@H]1[C@H]2CN21

| product | reaction energy (kJ/mol) |
|---|---|
| C/C(N)=C(\F)CBO[C@@H]1[C@H]2CN21 | -612 ± 4 |

---

C=C1[C@@H](CC)[C@@]1(Cl)OC

| product | reaction energy (kJ/mol) |
|---|---|
| C=C1C(CC)=C1OC.Cl | +117 ± 3 |
| C=C.COC1(Cl)C=C1C | +127 ± 3 |
| C=O.CCC1C(C)=C1Cl | +93 ± 3 |
| C#C[C@@H](CC)[C@@H](Cl)OC | -33 ± 3 |
| C#CC(Cl)(CCC)OC | -23 ± 3 |
| CO[C@]1(Cl)[C@@H]2CCC[C@@H]21 | -115 ± 3 |

---

CN1N=C(Cl)O1.S[C@@]12O[C@]1(S)P2

| product | reaction energy (kJ/mol) |
|---|---|
| CN1N(C(=O)Cl)PC1(S)O[C]S | -299 ± 4 |

---

C=C=CC(=C)CC

| product | reaction energy (kJ/mol) |
|---|---|
| C=C1C=C(CC)C1 | -16 ± 1 |
| C#C/C=C(\C)CC | -3 ± 1 |
| C#CC.C#CCC | +165 ± 1 |
| C=C=CC1(C)CC1 | +39 ± 1 |

---

C=C(OCCCl)C(=C)SCO

| product | reaction energy (kJ/mol) |
|---|---|
| C=C(OCCCl)C(C)=S.C=O | +64 ± 3 |
| C=C1SC1(C)OCCCl.C=O | +107 ± 3 |
| C=C(SCO)C(C)=O.C=CCl | +14 ± 3 |
| C=C=C(C)OCCCl.OC=S | +96 ± 3 |
| C=C(S)C(=C)OCCCl.C=O | +79 ± 3 |
| C=C(OCCCl)C1COCS1 | -32 ± 3 |

---

C=C1OC(Cl)S1.CN/C(N)=C/P

| product | reaction energy (kJ/mol) |
|---|---|
| C/N=C(\N)[C@@H](P)C[C@H]1O[C@H](Cl)S1 | -116 ± 4 |

---

CN(O)[C@@]12CP[C@@H]1O2

| product | reaction energy (kJ/mol) |
|---|---|
| CN(O)C1(C=O)CP1 | -88 ± 2 |
| CN(O)C1(O)C=PC1 | -72 ± 2 |
| C=N[C@@]12CP[C@@H]1O2.O | -92 ± 2 |
| CN(O)C1=CPC1O | -53 ± 2 |
| CN(O)C12CP1CO2 | -28 ± 2 |

---

C=C[C@@H]1C[C@H](OCF)CCN1

| product | reaction energy (kJ/mol) |
|---|---|
| C/C=C\CC(CC=N)OCF | +43 ± 3 |
| C=C[C@@H]1C[C@H](OCF)[CH-]C[NH2+]1 | +294 ± 3 |
| FCO[C@@H]1CCN2CC[C@@H]2C1 | +37 ± 3 |
| C[C@H]1[C@@H]2CN[C@H]1C[C@@H]2OCF | -30 ± 3 |
| C=C[C@H](C[C@@H](C)OCF)N=C | +74 ± 3 |